Computed reactions, easiest found (gas phase, electronic energies; relative to separate molecules)

reaction, barrier, reaction energy (kcal/mol)
C=C/C=C/OC.C=CB(O)O>>CO[C@H]1C=CCC[C@H]1B(O)O,22.1 ± 0.8,-40.8 ± 0.8
C=C/C=C/OC.C=CB(O)O>>C=CB(O)OC(/C=C\C)OC,46.8 ± 0.8,-12.5 ± 0.8
C=C/C=C/OC.C=CB(O)O>>C=CC(/C=C\CB(O)O)OC,53.5 ± 0.9,-11.8 ± 0.8
C=C/C=C/OC.C=CB(O)O>>C=CB(O)OCC/C=C/OC,63.2 ± 0.8,-8.7 ± 0.8
C1=CCC=C1.C=CC1CCC1>>C1=C[C@H]2C[C@@H]1C[C@H]2C1CCC1,18.0 ± 0.5,-27.9 ± 0.4
C1=CCC=C1.C=CC1CCC1>>C1=CC(CC=C2CCC2)CC1,35.5 ± 0.4,-19.9 ± 0.4
C=CBr.Nc1ccccc1>>N[C@@]12C=C[C@@H](C=C1)C[C@H]2Br,32.5 ± 0.7,+0.9 ± 0.7
C=CBr.Nc1ccccc1>>NC1=C[C@H]2C=C[C@@H]1C[C@H]2Br,34.2 ± 0.7,-2.6 ± 0.7
C=CBr.Nc1ccccc1>>N[C@@]12C=C[C@@H](C=C1)[C@H](Br)C2,34.8 ± 0.7,+1.7 ± 0.7
C=CBr.Nc1ccccc1>>NC1=C[C@H]2C=C[C@@H]1[C@@H](Br)C2,35.1 ± 0.8,-2.9 ± 0.7
C=CBr.Nc1ccccc1>>C[C@H](Br)[C@H]1C=CC=CC1=N,40.9 ± 0.7,-1.9 ± 0.7
C=CBr.Nc1ccccc1>>C=C(Br)C1C=CCC=C1N,59.0 ± 0.7,+6.9 ± 0.7
C=CC(N)=O.O=[O+][O-]>>NC(=O)C1COOO1,2.8 ± 0.7,-56.4 ± 0.6
C=CC(N)=O.O=[O+][O-]>>C=CC(=N)OOOO,24.1 ± 0.6,+20.7 ± 0.6
C=CC(N)=O.O=[O+][O-]>>NC(=O)/C=C\OOO,32.9 ± 2.1,-45.1 ± 0.6